Isomers, calculated energies in kcal/mol (gas phase, electronic energies; best shapes found; from a machine-learned potential, ±0.6 kcal/mol)

| isomer | energy |
|---|---|
| CC(=O)[C@]12CS[C@H](C1)C2 | 0.0 |
| C=C/C=C(/CS)C(C)=O | 5.7 |
| CC(=O)C1(CS)C=CC1 | 15.1 |
| O=C1C[C@@H]2CC[C@]12CS | 15.6 |
| C[C@@H]1O[C@H]2C=C[C@@]12CS | 40.6 |
| C[C@@]1(O)[C@@H]2C=C[C@@]21CS | 46.5 |